Calculated reactions, lowest barriers found (gas phase, no zero-point energy; products apart; closed-shell steps only; machine-learned potential, ±3 kJ/mol)

OB(O)c1ccc(CCl)cc1

| product | barrier (kJ/mol) | reaction energy (kJ/mol) | kind |
|---|---|---|---|
| C=C1C=CC(Cl)(B(O)O)C=C1 | 289 | +111 | [1,5] shift of a group |
| OB1OC12C=CC(CCl)=CC2 | 320 | +262 |  |
| OB(O)C1=CCC(CCl)=C=C1 | 459 | +312 | [1,5] hydrogen shift |


OB(O)c1cccc(C(F)(F)F)c1

| product | barrier (kJ/mol) | reaction energy (kJ/mol) | kind |
|---|---|---|---|
| OB(O)c1ccccc1C(F)(F)F | 379 | +8 |  |


O=C(O)CCC(=O)/N=C/c1ccc(Cl)cc1

| product | barrier (kJ/mol) | reaction energy (kJ/mol) | kind |
|---|---|---|---|
| OC1(O)CC=C(/N=C/c2ccc(Cl)cc2)O1 | 222 | +96 |  |


COOc1ccc(SC)cc1

| product | barrier (kJ/mol) | reaction energy (kJ/mol) | kind |
|---|---|---|---|
| C=O.CSC1=CCC(=O)C=C1 | 70 | -119 | loss of formaldehyde |